Computed reactions, easiest found (electronic energies, gas phase; products apart; closed-shell steps only; machine-learned potential)

From C=NN(C)C1CC1=C
→ C#N.C=C1CC1NC: ΔE = -40 ± 2 kJ/mol, barrier 242 ± 2 kJ/mol  (loss of hydrogen cyanide)
→ C=NCC(=C)/C=N/C: ΔE = -171 ± 2 kJ/mol, barrier 263 ± 9 kJ/mol